Calculated start, saddle point and product (electronic energies, gas phase; machine-learned potential, ±0.5 kcal/mol)

O=CC1=CCBCO1 → C1=[O+][BH-]2CC=C1OC2 (ring closure (ring of 6))

Reactant (Å):
O -2.47 1.05 2.10
C -1.52 1.43 1.47
C -0.68 0.56 0.61
C 0.34 1.12 -0.07
C 1.24 0.36 -0.99
B 0.90 -1.16 -0.98
C -0.27 -1.68 -0.10
O -1.07 -0.73 0.61
H -1.20 2.48 1.47
H 0.48 2.19 0.07
H 2.29 0.52 -0.74
H 1.16 0.74 -2.02
H 1.53 -1.95 -1.61
H 0.16 -2.37 0.64
H -0.96 -2.29 -0.69

Transition state (Å), 45.4 kcal/mol above it:
O -0.16 0.02 1.81
C -0.69 1.05 1.35
C -1.06 0.95 -0.07
C 0.16 1.39 -0.53
C 1.11 0.29 -0.88
B 0.67 -0.97 0.05
C -0.79 -1.42 -0.30
O -1.59 -0.20 -0.53
H -0.72 1.98 1.91
H 0.55 2.34 -0.17
H 2.14 0.62 -0.81
H 0.95 -0.10 -1.89
H 1.46 -1.69 0.56
H -1.29 -1.99 0.48
H -0.83 -1.99 -1.23

Product (Å), at +38.8 kcal/mol:
O 0.11 -0.08 1.57
C -0.56 0.97 1.24
C -1.11 0.94 -0.09
C 0.14 1.45 -0.50
C 1.06 0.31 -0.82
B 0.57 -0.88 0.29
C -0.82 -1.43 -0.26
O -1.55 -0.17 -0.65
H -0.55 1.84 1.89
H 0.49 2.43 -0.21
H 2.09 0.64 -0.77
H 0.87 -0.11 -1.81
H 1.41 -1.67 0.60
H -1.44 -1.94 0.48
H -0.79 -2.02 -1.17

Changing bonds at start, saddle and product (Å; atoms numbered as listed): O1–B6 5.08, 2.19, 1.58


N#CCC=C=CBr → C#CC(Br)N=C=C ([3,3] sigmatropic shift)

Reactant (Å):
C -0.68 2.02 -0.29
C -0.09 0.89 -0.58
C 0.50 -0.24 -0.86
C 0.61 -1.40 0.11
Br -2.52 2.27 -0.62
C -0.02 -1.12 1.40
N -0.51 -0.90 2.42
H -0.18 2.87 0.14
H 0.94 -0.40 -1.84
H 0.15 -2.28 -0.32
H 1.66 -1.64 0.28

Transition state (Å), 54.1 kcal/mol above it:
C -0.66 1.44 0.35
C 0.05 1.05 -0.80
C 0.64 0.04 -1.24
C 0.56 -1.52 0.14
Br -2.53 1.80 0.03
C -0.12 -0.80 1.07
N -0.66 0.20 1.47
H -0.26 2.26 0.93
H 1.21 -0.37 -2.05
H 0.01 -2.29 -0.39
H 1.60 -1.72 0.33

Product (Å), at +33.6 kcal/mol:
C -0.58 1.33 0.29
C 0.13 1.06 -0.95
C 0.75 0.79 -1.95
C 0.39 -2.04 0.83
Br -2.44 1.77 -0.11
C -0.10 -0.84 1.01
N -0.58 0.26 1.27
H -0.20 2.22 0.77
H 1.28 0.57 -2.84
H -0.23 -2.82 0.44
H 1.43 -2.23 1.08

Changing bonds at start, saddle and product (Å; atoms numbered as listed): C3–C4 1.51, 2.10, 3.98; C1–N7 3.98, 1.67, 1.45